Lowest calculated barriers found (gas phase, electronic energies; relative to separate molecules; products apart, ions in contact; closed-shell steps only)

product, reaction energy, barrier (kcal/mol)

Start: C/C(O)=N\N.C=C(Cl)C1C=N1
CC(=O)N(N)[C@@](C)(Cl)[C@H]1C=N1	-29.7 ± 0.8	29.0 ± 0.8

Start: O[C@@H]1N=C[C@H]2C[Si@@H]12
O[SiH]1C=NC=CC1	-53.2 ± 0.5	31.7 ± 0.6
N=C[C@H]1C[Si@H]1C=O	+3.6 ± 0.5	42.1 ± 0.5
C[SiH]1C=CN=C1O	-35.4 ± 0.5	48.3 ± 2.1
OC1=[SiH]CC=CN1	-1.5 ± 0.5	61.1 ± 0.5

Start: CC(C)=C1NN1
CC1(C)NC1=N	-25.1 ± 0.4	20.0 ± 0.6
CC(C)=C1[N-][NH2+]1	+21.0 ± 0.4	45.1 ± 0.4
CC1(C)C2NN21	+11.3 ± 0.4	71.1 ± 0.5
C=C(C)C1=NN1.[H][H]	+32.4 ± 0.4	72.3 ± 0.4

Start: CCO[C@@H]1[C@H](CC)[C@]1(F)S
CCO[C@H]1C(=S)[C@H]1CC.F	+17.7 ± 0.7	51.1 ± 0.7
CCCC(OCC)C(F)=S	-17.6 ± 0.7	59.4 ± 0.7

Start: C#C/C(F)=C/C.CNS
C=C=C(F)C(C)N(C)S	-15.6 ± 0.6	42.5 ± 0.7
C#CC(F)(CC)N(C)S	-21.7 ± 0.6	54.6 ± 0.6

Start: C[SiH2]C1C=COC(=O)C1
C[Si@@H]1OC=C[C@H]1CC=O	-15.8 ± 0.6	52.9 ± 0.6
C=C=O.C[SiH2]/C=C/C=O	+42.3 ± 0.6	67.7 ± 0.6
C[SiH2]C(C=C=O)CC=O	+24.3 ± 0.6	71.7 ± 0.6
C[SiH2]C1C=COC(O)=C1	+19.1 ± 0.7	73.6 ± 0.7
C[SiH2]/C(=C/C=O)CC=O	+22.2 ± 0.6	76.1 ± 0.6
C=C(O)O/C=C\C=[SiH]/C	+55.1 ± 0.6	85.0 ± 0.6

Start: FC1=CC(=S)CC1
FC1=CC(S)=CC1	+9.6 ± 0.5	63.3 ± 0.5
FC1=C=C(S)CC1	+56.7 ± 0.5	69.1 ± 0.5
FC1=CCC(S)=C1	+8.4 ± 0.5	75.5 ± 0.5
F[C@@H]1[C@@H]2CC(=S)[C@H]12	+37.3 ± 0.5	75.7 ± 2.1
FC12C=C(CC1)S2	+97.0 ± 2.1	99.0 ± 2.1
C/C=C(/F)C=C=S	+25.8 ± 0.5	100.0 ± 2.1

Start: C=C(N(C)F)N(C)OCl
CN(F)/C(CCl)=[N+](\C)[O-]	-36.0 ± 0.6	8.1 ± 0.6
C/N=C(\COCl)N(C)F	-27.6 ± 0.6	38.5 ± 2.1
C/N=C(\CF)N(C)OCl	-47.2 ± 0.7	38.9 ± 2.1
C=NC(=C)N(C)OCl.F	-34.2 ± 0.6	41.0 ± 0.6
CN1CC1(F)N(C)OCl	-30.3 ± 0.7	47.7 ± 2.2
C=NC(=C)[N+](C)=O.F.[Cl-]	-40.2 ± 0.7	49.2 ± 0.7

Start: CC1=NN2CCCC1NC2
CC(=N)C1CCCN=CN1	-23.6 ± 0.7	51.3 ± 2.1
C=N.CC1=CCCCN=N1	+33.5 ± 0.7	64.0 ± 0.7
C=CC[C@@H]1NCN=N[C@H]1C	+13.2 ± 0.7	65.3 ± 0.7
C[C@@]12CCC[C@@H]1NCN=N2	-4.9 ± 0.7	68.2 ± 2.1
C=N[C@@H]1CCCN=N[C@H]1C	+13.1 ± 0.7	80.4 ± 0.8

Start: CN(O)[SiH2][SiH](C#N)CO
CN([SiH2]O)[SiH](C#N)CO	-95.0 ± 0.6	34.1 ± 0.7
CN[Si@@H](O)[Si@@H](C#N)CO	-81.0 ± 0.6	36.7 ± 0.6
C=N[SiH2][SiH](C#N)CO.O	-23.7 ± 0.6	56.6 ± 0.6
C=O.CN(O)[SiH2][SiH]=C=N	+63.4 ± 0.6	61.1 ± 0.6
CN(O)[SiH2][SiH]1COC1=N	+23.8 ± 0.6	81.0 ± 0.6

Start: C#CC(=O)C(C)(C)C=N
CC1(C)C=[NH+]C=C=C1[O-]	+24.6 ± 0.6	29.4 ± 0.6
C#CC(O)=C(C)C.C#N	+13.7 ± 0.6	37.2 ± 0.7
C=C1C(=N)C(C)(C)C1=O	-18.0 ± 0.6	59.8 ± 2.1
C#CC1(O)N=CC1(C)C	+16.4 ± 0.6	79.1 ± 0.7

Start: CC(C)(C)/[NH+]=C/CS
C.CC(C)=[NH+]C1CS1	+18.0 ± 0.6	72.4 ± 0.6